Easiest reactions found, calculated (gas phase, electronic energies; reactants and products apart; closed-shell steps only; from a machine-learned potential)

product, barrier, reaction energy (kcal/mol)

C[C@]12C[C@@]1(C)O2.NCCOC=S
C=C1C[C@]1(C)O[C@H](S)OCCN	35 ± 1	-24 ± 1

CC(C)=C[C@H](C)[C@H](C)N
C/C=C\C(C)C.CC=N	62 ± 1	+21 ± 1
C/C=C/C(C)C.C=CN	62 ± 1	+23 ± 1
C[C@H]1CC(C)(C)N[C@H]1C	97 ± 1	-11 ± 1
CC=N.CCC=C(C)C	100 ± 1	+19 ± 1

CC1=NC=C2CC21O
C=C1C=NC(C)=C1O	1 ± 1	-47 ± 1  (ring opening)
C[C@H]1N=CC2=C[C@@]21O	55 ± 1	+10 ± 1  ([1,5] hydrogen shift)
CC1(O)N=CC2=C1C2	60 ± 1	+16 ± 1  ([1,5] shift of a group)
CC1=C2CC2(O)C=N1	69 ± 1	+1 ± 1  ([1,5] shift of a group)

C[C@H]1O[C@@H]2NC[C@@H]2[C@H]1N
C[C@@H](O)[C@H](N)[C@@H]1C=NC1	62 ± 1	+10 ± 1
C[C@H]1O[C@@H]2NC[C-]2[C@H]1[NH3+]	69 ± 1	+67 ± 1  ([1,3] hydrogen shift)
C=N.C[C@H]1OC=C[C@H]1N	73 ± 1	+18 ± 1  (retro-[2+2] cycloaddition)
C=C[C@H](N)[C@H]1CN[C@H]1O	74 ± 1	+11 ± 1
C[C@H]1O[C@@H]2[NH2+]C[C-]2[C@H]1N	88 ± 1	+64 ± 1  (hydrogen shift)
CCO[C@@H]1NC[C@@H]1C=N	99 ± 1	+16 ± 1

C=CPC(=C)C(C)=S
C=C[P-]C(=C)C(C)=[SH+]	37 ± 2	+30 ± 2  ([1,4] hydrogen shift)
C=C1PC(C)SC1=C	38 ± 1	-19 ± 1
CC1=C2CC(CS1)P2	45 ± 1	+14 ± 1
CC1=C2CCC=[PH]2S1	46 ± 2	+5 ± 1
CC1=C2CCC(P2)S1	49 ± 2	+15 ± 1
CC(=S)C1=[PH]=CCC1	53 ± 2	+18 ± 1  (ring closure (ring of 5))
CC(=S)[C@]12CC[C@H]1P2	58 ± 2	0 ± 1

CCC(C)(C)SCC(C)OC
C=CCSC(C)(C)CC.CO	70 ± 1	+19 ± 1  (loss of methanol)
C.CCC(C)(C)S/C=C/OC	109 ± 1	+17 ± 1  (loss of methane)
C=C(C)SCC(C)OC.CC	113 ± 1	+20 ± 1  (loss of ethane)

C/C(=C\O)CC1=CO1
C[C@]12C[C@@]1(C=O)[C@@H]2O	2 ± 1	-49 ± 1

NCC1=CCO1.OC(=C=S)CF
NCC1=[O+]CC1/C([S-])=C(\O)CF	6 ± 1	-5 ± 1  (addition)
NC[C@]12OC[C@H]1C([S-])=C(CF)[OH+]2	8 ± 1	-13 ± 1  ([3+2] cycloaddition)
N/C=C1\OCC1S/C=C(\O)CF	15 ± 1	-43 ± 1  (addition)

BC(O)C#C.Nc1cnccn1
B[C@H](O)C1=C[C@@H]2C=N[C@H]1C(N)=N2	24 ± 1	-30 ± 1  ([4+2] cycloaddition)

CCC(F)C(=O)C#N
C=C.N#C/C(O)=C\F	60 ± 1	+38 ± 1  (loss of ethylene)
C/C=C/C(=O)C#N.F	64 ± 1	+5 ± 1  (loss of hydrogen fluoride)
C/C=C/F.N=C=C=O	71 ± 1	+65 ± 1
CC/C(F)=C(\O)C#N	74 ± 1	+5 ± 1  ([1,3] hydrogen shift)
CCC(C#N)C(=O)F	79 ± 1	-20 ± 1
N=C1CCC(F)C1=O	96 ± 1	-5 ± 1

C[C@H]1CO[C@H](O)C[SiH2]1
CC(CO)[SiH2]CC=O	47 ± 1	+4 ± 1
C[SiH2]C(C)COC=O	77 ± 1	-7 ± 1

C[C@H]1CCO[C@@H]1F
CC1[C]OCC1.F	58 ± 1	+59 ± 1  (loss of hydrogen fluoride)